[R]C=CN(C)C with methanethiol (addition): computed barriers against R (gas phase, no zero-point energy; relative to separate molecules; lowest routes found; from a machine-learned potential, ±0.7 kcal/mol)

R = trifluoromethyl: CN(C)/C=C/C(F)(F)F.CS → CSC(CC(F)(F)F)N(C)C

| R | barrier (kcal/mol) | reaction energy (kcal/mol) |
|---|---|---|
| H | 23.9 | -20.0 |
| methylthio | 25.8 | -17.4 |
| silyl | 26.6 | -16.4 |
| trifluoromethoxy | 27.1 | -20.8 |
| cyanomethyl | 28.5 | -20.3 |
| trifluoromethyl | 29.1 | -16.9 |
| isopropenyl | 29.3 | -14.1 |
| 4-pyridyl | 29.9 | -15.4 |
| methoxycarbonyl | 30.0 | -13.9 |
| amino | 30.5 | -19.8 |
| dihydroxyboryl | 31.3 | -10.8 |
| cyano | 33.0 | -13.8 |